Computed barriers and reaction energies (gas phase, electronic energies; products apart; closed-shell steps only)

CC1=CC[C@H](F)[CH2:1][C@@H:2]([F:3])O1 → CC1=CCC(F)[CH:1]=[CH:2]O1.[FH:3] (loss of hydrogen fluoride): broken C1–H4, C2–F3; formed F3–H4; barrier 2.48 ± 0.03 eV, reaction energy 0.75 ± 0.03 eV

CC1=[CH:1]C[C@H](F)[CH2:2][C@@H:3](F)[O:4]1 → CC([CH2:1]CC(F)/[CH:2]=[CH:3]/F)=[O:4] (rearrangement): broken C2–H5, C3–O4; formed C1–H5; barrier 2.50 ± 0.03 eV, reaction energy 0.26 ± 0.03 eV

CC1=CC[C@H:1]([F:2])[CH2:3][C@@H](F)O1 → CC1=CC[CH:1]=[CH:3]C(F)O1.[FH:2] (loss of hydrogen fluoride): broken C1–F2, C3–H4; formed F2–H4; barrier 2.68 ± 0.03 eV, reaction energy 0.74 ± 0.03 eV

CC1=CC[C@H](F)[CH2:1][C@@H:2](F)[O:3]1 → C/C(=C/CC(F)/[CH:1]=[CH:2]/F)[OH:3] (rearrangement): broken C1–H4, C2–O3; formed O3–H4; barrier 3.28 ± 0.03 eV, reaction energy 0.70 ± 0.03 eV

CC1=CC[C@H:1](F)[CH2:2][C@@H:3]([F:4])O1 → CC1=CC[C@H:1](F)[C@@H:3]([CH2:2][F:4])O1 (rearrangement): broken C1–C2, C3–F4; formed C1–C3, C2–F4; barrier 4.24 ± 0.03 eV, reaction energy 0.11 ± 0.03 eV

C=NS[N:1]1[CH2:2][CH2:3][O:4]1 → C=NS[N:1]=[CH2:2].[CH2:3]=[O:4] (retro-[2+2] cycloaddition): broken N1–O4, C2–C3; barrier 0.82 ± 0.09 eV, reaction energy -1.05 ± 0.02 eV

C1O[N:3]([S:2]N=[CH2:1])[CH2:4]1 → C1O[N:3]=[CH:4]1.N([CH3:1])=[S:2] (fragmentation): broken S2–N3, C4–H5; formed C1–H5; barrier 2.01 ± 0.02 eV, reaction energy 1.12 ± 0.09 eV

C[O:1][SiH2][SH:2] → C[OH+:1][SiH2][S-:2] ([1,3] hydrogen shift): broken S2–H3; formed O1–H3; barrier 1.57 ± 0.01 eV, reaction energy 1.30 ± 0.01 eV

CO[SiH2:1][SH:2] → CO[SiH:1]=[S:2].[H:3][H:4] (loss of hydrogen): broken Si1–H3, S2–H4; formed H3–H4; barrier 2.15 ± 0.01 eV, reaction energy 1.03 ± 0.01 eV

S[SiH2:3][O:2][CH3:1] → S[SiH3:3].[CH2:1]=[O:2] (loss of formaldehyde): broken C1–H4, O2–Si3; formed Si3–H4; barrier 3.31 ± 0.01 eV, reaction energy 2.20 ± 0.01 eV

O([CH3:1])[SiH2:2][SH:3] → O1[CH2:1][SiH2:2]1.[SH2:3] (loss of hydrogen sulfide): broken C1–H4, Si2–S3; formed C1–Si2, S3–H4; barrier 3.53 ± 0.01 eV, reaction energy 2.63 ± 0.01 eV